Computed reactions and their energies (electronic energies, gas phase; products apart, ions in contact; closed-shell steps only)

{
  "reactant": "C=CCBC",
  "reactions_kj_mol": [
    {
      "product": "CB1CC1C",
      "reaction_energy": 39,
      "error": 1
    },
    {
      "product": "BC.C=C=C",
      "reaction_energy": 189,
      "error": 2
    },
    {
      "product": "B=CC=C.C",
      "reaction_energy": 183,
      "error": 1,
      "type": "loss of methane"
    },
    {
      "product": "CCC1BC1",
      "reaction_energy": 91,
      "error": 2
    }
  ]
}
{
  "reactant": "NCC(CCF)N=O",
  "reactions_kj_mol": [
    {
      "product": "[NH2+]=CC(CCF)N[O-]",
      "reaction_energy": 122,
      "error": 9,
      "type": "[1,3] hydrogen shift"
    },
    {
      "product": "[NH3+]C/C(CCF)=N/[O-]",
      "reaction_energy": 90,
      "error": 2,
      "type": "[1,3] hydrogen shift"
    }
  ]
}
{
  "reactant": "CC(C)(C)COP(=O)([O-])O",
  "reactions_kj_mol": [
    {
      "product": "CC(C)(C)CO.O=P(=O)[O-]",
      "reaction_energy": 70,
      "error": 3
    },
    {
      "product": "CC1(C)COP([O-])(O)(O)C1",
      "reaction_energy": 166,
      "error": 3
    },
    {
      "product": "C=C(C)C.COP(=O)([O-])O",
      "reaction_energy": 85,
      "error": 3
    }
  ]
}
{
  "reactant": "COCC1(Br)CO1",
  "reactions_kj_mol": [
    {
      "product": "COCC(=O)CBr",
      "reaction_energy": -100,
      "error": 2
    },
    {
      "product": "Br.CO/C=C1\\CO1",
      "reaction_energy": 126,
      "error": 2,
      "type": "loss of hydrogen bromide"
    },
    {
      "product": "COCC(Br)C=O",
      "reaction_energy": -87,
      "error": 2
    },
    {
      "product": "CO/C=C(\\Br)CO",
      "reaction_energy": -52,
      "error": 2
    },
    {
      "product": "CO/C=C(/Br)CO",
      "reaction_energy": -47,
      "error": 2
    }
  ]
}
{
  "reactant": "FCBCl",
  "reactions_kj_mol": [
    {
      "product": "FBCCl",
      "reaction_energy": -80,
      "error": 1
    },
    {
      "product": "F[CH-]B[ClH+]",
      "reaction_energy": 276,
      "error": 1,
      "type": "[1,3] hydrogen shift"
    },
    {
      "product": "C=BCl.F",
      "reaction_energy": 113,
      "error": 1,
      "type": "loss of hydrogen fluoride"
    }
  ]
}
{
  "reactant": "CBC(N)=O",
  "reactions_kj_mol": [
    {
      "product": "CBN.[C-]#[O+]",
      "reaction_energy": -93,
      "error": 2,
      "type": "loss of carbon monoxide"
    },
    {
      "product": "C=[BH-]C(N)=[OH+]",
      "reaction_energy": 85,
      "error": 1,
      "type": "[1,4] hydrogen shift"
    },
    {
      "product": "CBC(=N)O",
      "reaction_energy": 39,
      "error": 2,
      "type": "[1,3] hydrogen shift"
    },
    {
      "product": "CC(=[NH2+])B[O-]",
      "reaction_energy": -20,
      "error": 1
    }
  ]
}
{
  "reactant": "C=C[C@@H](CS)[C@@H](C)CC",
  "reactions_kj_mol": [
    {
      "product": "C/C=C\\C(C)CC.C=S",
      "reaction_energy": 104,
      "error": 3
    },
    {
      "product": "C/C=C\\C.C/C=C\\CS",
      "reaction_energy": 89,
      "error": 3
    },
    {
      "product": "CC[C@@H]1C[C@@H](C)[C@H]1CS",
      "reaction_energy": -1,
      "error": 3
    },
    {
      "product": "C=C.CC/C(C)=C\\CS",
      "reaction_energy": 94,
      "error": 3,
      "type": "loss of ethylene"
    }
  ]
}
{
  "reactant": "C=C(N)C(=S)C=O",
  "reactions_kj_mol": [
    {
      "product": "NC1=C(C=O)SC1",
      "reaction_energy": -10,
      "error": 2,
      "type": "ring closure (ring of 4)"
    },
    {
      "product": "[NH2+]=C1COC=C1[S-]",
      "reaction_energy": 16,
      "error": 2,
      "type": "ring closure (ring of 5)"
    },
    {
      "product": "C/C(N)=C(/[S-])C#[O+]",
      "reaction_energy": -15,
      "error": 2,
      "type": "[1,4] hydrogen shift"
    },
    {
      "product": "CC(=N)C(=S)C=O",
      "reaction_energy": 5,
      "error": 2,
      "type": "[1,3] hydrogen shift"
    }
  ]
}
{
  "reactant": "C/C=C(\\F)OC#N",
  "reactions_kj_mol": [
    {
      "product": "CC#CF.N=C=O",
      "reaction_energy": 79,
      "error": 2,
      "type": "loss of isocyanic acid"
    }
  ]
}
{
  "reactant": "N#Cc1ccc(CBB(O)O)cc1",
  "reactions_kj_mol": [
    {
      "product": "N#CC1=C[C@@H]2OB(O)BC[C@H]2C=C1",
      "reaction_energy": 113,
      "error": 4
    }
  ]
}
{
  "reactant": "CC(C)(F)C1=C2[CH-][NH+]21",
  "reactions_kj_mol": [
    {
      "product": "CC(C)(F)C#CC=N",
      "reaction_energy": -373,
      "error": 2
    },
    {
      "product": "C#CC(=N)C(C)(C)F",
      "reaction_energy": -384,
      "error": 2
    }
  ]
}
{
  "reactant": "C#CN(CC)SC",
  "reactions_kj_mol": [
    {
      "product": "C=C=NCC.C=S",
      "reaction_energy": 11,
      "error": 2
    },
    {
      "product": "C=C.C=C=NSC",
      "reaction_energy": 25,
      "error": 2,
      "type": "loss of ethylene"
    }
  ]
}